Loss of water, calculated (gas phase, no zero-point energy; products apart; closed-shell steps only; ±0.7 kcal/mol)

reaction energy in kcal/mol
C[C@H]1C[C@H](Br)[C@@]1(N)CNO>>C[C@H]1C[C@H](Br)[C@@]1(N)C=N.O  -24.9
N[C@H](O)/C=C(/Br)[C@H](S)Cl>>N=C/C=C(/Br)C(S)Cl.O  11.4
C=C(/C=C/C)C(O)(P)[SiH2]O>>C=C(/C=C/C)C(=P)[SiH2]O.O  3.3
CN/C=N/C(C)(C)CCCO>>C=CCC(C)(C)/N=C/NC.O  16.3
C=C(Br)C(C)(O)S>>C=C(S)C(=C)Br.O  14.6
CCC(C)(O)SCBr>>C=C(CC)SCBr.O  16.0